Easiest reactions found, calculated (gas phase, no zero-point energy; products apart; closed-shell steps only; ±0.6 kcal/mol)

Start: CC/N=C1N=C/1C=O

| product | barrier (kcal/mol) | reaction energy (kcal/mol) | kind |
|---|---|---|---|
| C=C.N=C1N=C1C=O | 76.1 | +20.2 | loss of ethylene |
| C=NC1=NC1(C)C=O | 79.8 | -15.2 | [1,5] shift of a group |